Easiest reactions found, calculated (gas phase, electronic energies; relative to separate molecules; products apart, ions in contact)

**COc1ccc(/C=C/C#N)cc1.c1cc[nH]c1**

| product | reaction energy (kcal/mol) | barrier (kcal/mol) |
|---|---|---|
| COC1=C[C@H]2C(=C[C@@H](C#N)[C@H]3NC=C[C@H]32)C=C1 | 10.6 ± 1.2 | 37.0 ± 1.2 |

---

**N#C/C=C/S.c1cc[nH]c1**

| product | reaction energy (kcal/mol) | barrier (kcal/mol) |
|---|---|---|
| C1=CC[NH+]=C1.N#C/C=C/[S-] | 22.4 ± 0.7 | 22.9 ± 0.7 |
| SC=C=C=NC1C=CNC1 | 42.1 ± 0.7 | 61.5 ± 0.7 |
| N=C(/C=C/S)n1cccc1 | -8.5 ± 0.7 | 61.6 ± 0.7 |
| SCC=C=Nc1cc[nH]c1 | 6.5 ± 0.7 | 86.1 ± 0.7 |

---

**N#C/C=C/c1cccs1.c1cc[nH]c1**

| product | reaction energy (kcal/mol) | barrier (kcal/mol) |
|---|---|---|
| N#C[C@H]1C=C2SC=C[C@H]2[C@H]2C=CN[C@H]21 | 2.8 ± 1.0 | 33.1 ± 1.0 |

---

**N#C/C=C\c1ccccc1.[SiH4]**

| product | reaction energy (kcal/mol) | barrier (kcal/mol) |
|---|---|---|
| N#CC([SiH3])/C=C1/C=CC=CC1 | 2.5 ± 0.8 | 44.7 ± 0.8 |
| N#C/C=C\C1=CC([SiH3])C=CC1 | 2.2 ± 0.8 | 47.2 ± 0.8 |
| N#C/C=C\C1=CCC=CC1[SiH3] | 2.6 ± 0.8 | 48.8 ± 0.8 |
| [SiH3]N=C=CCc1ccccc1 | -16.1 ± 0.8 | 50.5 ± 0.8 |
| N#C/C=C\[C@@H]1C=C[C@@H]([SiH3])C=C1 | 7.6 ± 0.8 | 50.9 ± 0.8 |
| N=C=CC([SiH3])c1ccccc1 | 0.1 ± 0.8 | 64.3 ± 0.8 |

---

**N#C/C=C\c1ccc(C#N)cc1.[SiH4]**

| product | reaction energy (kcal/mol) | barrier (kcal/mol) |
|---|---|---|
| N#Cc1ccc(CC=C=N[SiH3])cc1 | -16.8 ± 0.9 | 51.2 ± 0.9 |
| N#Cc1ccc(C([SiH3])C=C=N)cc1 | -1.4 ± 0.9 | 62.2 ± 0.9 |

---

**C#C/C=C\C#N.[SiH4]**

| product | reaction energy (kcal/mol) | barrier (kcal/mol) |
|---|---|---|
| C=C=CC([SiH3])C#N | -28.8 ± 0.5 | 40.4 ± 0.5 |
| N#CCC=C=C[SiH3] | -32.5 ± 0.5 | 45.9 ± 0.5 |
| C#CCC=C=N[SiH3] | -16.7 ± 0.5 | 52.0 ± 0.5 |

---

**C#C/C=C/C#N.[SiH4]**

| product | reaction energy (kcal/mol) | barrier (kcal/mol) |
|---|---|---|
| C=C=CC([SiH3])C#N | -28.7 ± 0.5 | 38.4 ± 0.5 |
| C=C([SiH3])/C=C/C#N | -45.5 ± 0.5 | 43.7 ± 0.5 |
| N#CCC=C=C[SiH3] | -32.4 ± 0.5 | 44.4 ± 0.5 |
| C#CCC=C=N[SiH3] | -16.6 ± 0.5 | 49.5 ± 0.5 |
| C#C/C=C/C=N/[SiH3] | -21.8 ± 0.5 | 52.4 ± 0.5 |
| C#CC([SiH3])C=C=N | -1.4 ± 0.5 | 58.8 ± 0.5 |

---

**CC(=O)/C=C\C#N.[SiH4]**

| product | reaction energy (kcal/mol) | barrier (kcal/mol) |
|---|---|---|
| C/C(=C/CC#N)O[SiH3] | -42.0 ± 0.6 | 31.7 ± 0.6 |
| CC(=O)C([SiH3])C=C=N | -5.9 ± 0.6 | 60.3 ± 0.6 |

---

**N#C/C=C\C1CCC1.[SiH4]**

| product | reaction energy (kcal/mol) | barrier (kcal/mol) |
|---|---|---|
| [SiH3]N=C=CCC1CCC1 | -16.4 ± 0.6 | 48.0 ± 0.6 |
| N#CC([SiH3])CC1CCC1 | -28.3 ± 0.6 | 50.2 ± 0.6 |
| N=C=CC([SiH3])C1CCC1 | -1.1 ± 0.6 | 60.6 ± 0.6 |

---

**N#C/C=C\F.[SiH4]**

| product | reaction energy (kcal/mol) | barrier (kcal/mol) |
|---|---|---|
| FCC=C=N[SiH3] | -21.2 ± 0.4 | 49.1 ± 0.4 |
| C=CC#N.F[SiH3] | -50.8 ± 0.4 | 49.9 ± 0.5 |
| F/C=C\C=N\[SiH3] | -23.4 ± 0.4 | 53.1 ± 0.4 |
| N#CC([SiH3])CF | -30.2 ± 0.4 | 53.6 ± 0.5 |
| N#CCC(F)[SiH3] | -25.9 ± 0.4 | 57.9 ± 2.0 |
| N=C=CC(F)[SiH3] | -1.5 ± 0.4 | 64.7 ± 0.4 |

---

**CC(=O)N/C=C\C#N.[SiH4]**

| product | reaction energy (kcal/mol) | barrier (kcal/mol) |
|---|---|---|
| CC(N/C=C\C#N)O[SiH3] | -25.1 ± 0.6 | 38.8 ± 0.7 |
| CC(=O)N/C=C\C=N\[SiH3] | -25.4 ± 0.6 | 49.5 ± 0.6 |
| CC(=O)NCC([SiH3])C#N | -24.4 ± 0.6 | 53.2 ± 0.6 |
| CC(=O)NCC=C=N[SiH3] | -13.2 ± 0.6 | 54.3 ± 0.6 |
| CC(=O)NC([SiH3])C=C=N | 4.2 ± 0.6 | 66.9 ± 0.6 |

---

**N#C/C=C/C1CCC1.[SiH4]**

| product | reaction energy (kcal/mol) | barrier (kcal/mol) |
|---|---|---|
| [SiH3]N=C=CCC1CCC1 | -16.8 ± 0.6 | 48.9 ± 0.6 |
| [SiH3]/N=C/C=C/C1CCC1 | -22.3 ± 0.6 | 52.0 ± 0.6 |
| N=C=CC([SiH3])C1CCC1 | -1.5 ± 0.6 | 60.1 ± 0.7 |